Isomers by computed energy, kcal/mol (electronic energies, gas phase; best shapes found)

CC(=O)/C=C/P  0.0
O=C/C=C\CP  5.7 ± 0.4
OC/C=C\C=P  15.8 ± 0.4
CO/C=C/C=P  18.5 ± 0.4
P/C=C/C1CO1  29.5 ± 0.4
OCC=C=CP  29.8 ± 0.4

CC1=C(F)OC(=O)C(C)C1  0.0
C=C1C[C@@H](C)C(=O)[C@@]1(O)F  7.8 ± 0.7
C=C1C[C@@H](C)C(=O)[C@]1(O)F  8.1 ± 0.7
CC1=C(O)OC(F)=C(C)C1  17.4 ± 0.7
C=C1C[C@@H](C)[C@@]2(O)O[C@@]12F  27.5 ± 0.7
C=C(CCC)C1(F)OC1=O  36.6 ± 0.7
C=C[C@@]1(O)O[C@@]1(F)C(=C)C  41.4 ± 0.7

FCC1CP1  0.0
FCCC=P  3.9 ± 0.3
FC/C=C/P  5.0 ± 0.3
C=CC(F)P  6.7 ± 0.3

CO[C@@H]1CN(C)C[C@H]1CO  0.0
C=C(OC)C(CO)CNC  6.8 ± 0.7
CNC[C@@H]1CO[C@@]1(C)OC  11.6 ± 0.7

CC(C)(C=C=CF)C(=O)Cl  0.0
CC(C)C(C#CF)C(=O)Cl  15.1 ± 0.7
CC1(C)[C@@H](C#CF)[C@]1(O)Cl  38.0 ± 0.7

CC1CC(Cl)=C1CCC=O  0.0
C=C1[C@@H]2CCCO[C@@]1(Cl)C2  3.1 ± 0.7
C=CO[C@@]1(Cl)C[C@@H](C)C1=C  18.0 ± 0.7

[NH2+]=C1CO1  0.0
[NH+]#CCO  0.4 ± 0.3
N=CC=[OH+]  5.7 ± 0.3
OC1=[NH+]C1  13.1 ± 0.3
N#CC[OH2+]  18.8 ± 0.3

CC(=O)NC/C=C/C(C)(C)C  0.0
C=CC(OC(C)=N)C(C)(C)C  15.8 ± 0.8
C=CC(OC(=C)N)C(C)(C)C  28.1 ± 0.8

N=C=CC=[OH+]  0.0
[NH+]#CCC=O  7.9 ± 0.4
c1c[nH+]oc1  9.1 ± 0.4
N#CCC=[OH+]  17.9 ± 0.4

C=CC[SiH](C)CC  0.0
C=C[SiH](C)CCC  1.7 ± 0.5
C[C@@H]1C[Si@@H](C)[C@@H]1C  2.4 ± 0.5